Lowest calculated barriers found (gas phase, electronic energies; relative to the pair in contact; products in contact)

Reactions of C=C[O-].FC(F)(F)OC1CO1

| product | barrier (kJ/mol) | reaction energy (kJ/mol) |
|---|---|---|
| C=COCC=O.[O-]C(F)(F)F | 39 ± 3 | -186 ± 3 |
| C=COC1CO1.[O-]C(F)(F)F | 91 ± 3 | -119 ± 3 |
| O=CCCC=O.[O-]C(F)(F)F | 162 ± 4 | -287 ± 3 |
| C=C=O.C=CO.[O-]C(F)(F)F | 174 ± 9 | -185 ± 3 |

---

Reactions of C1CO1.[N-]=[N+]=[N-]

| product | barrier (kJ/mol) | reaction energy (kJ/mol) |
|---|---|---|
| [N-]=[N+]=NCC[O-] | 80 ± 2 | 19 ± 2 |
| [N-]=[N+]([NH-])C1CO1 | 261 ± 2 | 208 ± 2 |
| C1N=N[N-]CO1 | 285 ± 2 | 4 ± 2 |

---

Reactions of CC#CC1CO1.[CH2-]C#N

| product | barrier (kJ/mol) | reaction energy (kJ/mol) |
|---|---|---|
| C/C(=[C-]/C1CO1)CC#N | 45 ± 3 | -56 ± 3 |
| CC#CC([O-])CCC#N | 47 ± 3 | -172 ± 3 |
| CC#CC(C[O-])CC#N | 51 ± 3 | -166 ± 3 |
| C/[C-]=C(\CC#N)C1CO1 | 53 ± 3 | -48 ± 3 |
| CC#N.[CH2-]C#CC1CO1 | 61 ± 3 | -2 ± 3 |
| CC#CC1[CH-]O1.CC#N | 92 ± 3 | 73 ± 3 |
| C=CC#CC.N#CC[O-] | 110 ± 3 | -96 ± 3 |
| C[C-]=C=CCOCC#N | 123 ± 3 | -69 ± 3 |
| C[C-]=C=COCCC#N | 216 ± 3 | -55 ± 3 |

---

Reactions of C[S-].c1ccc(OC2CO2)cc1

| product | barrier (kJ/mol) | reaction energy (kJ/mol) |
|---|---|---|
| CSCC([O-])Oc1ccccc1 | 40 ± 4 | -119 ± 4 |
| CSC1CO1.[O-]c1ccccc1 | 164 ± 4 | -28 ± 4 |

---

Reactions of OCCC1CO1.[C-]#N

| product | barrier (kJ/mol) | reaction energy (kJ/mol) |
|---|---|---|
| N#CCC([O-])CCO | 50 ± 2 | -132 ± 2 |
| N#CC(C[O-])CCO | 65 ± 2 | -118 ± 2 |
| C#N.C=CC1CO1.[OH-] | 206 ± 2 | 149 ± 2 |
| C#N.C=C([O-])CCO | 219 ± 9 | -126 ± 2 |

---

Reactions of C[Si](C)(C)C1CO1.[BH4-]

| product | barrier (kJ/mol) | reaction energy (kJ/mol) |
|---|---|---|
| [BH3-]CCO[Si](C)(C)C | 73 ± 2 | -268 ± 2 |
| C=C[Si](C)(C)C.[BH3-]O | 173 ± 2 | -172 ± 2 |